Calculated reactions, lowest barriers found (gas phase, no zero-point energy; relative to separate molecules; products apart, ions in contact; closed-shell steps only; from a machine-learned potential)

reactant: CN1SN1CCN
product: C/[N+]([S-])=N/CCN
barrier: 115 ± 9 kJ/mol
reaction energy: -87 ± 2 kJ/mol

reactant: CN1SN1CCN
product: C/N=[N+](\[S-])CCN
barrier: 118 ± 9 kJ/mol
reaction energy: -94 ± 2 kJ/mol

reactant: CN1SN1CCN
product: CN=S=NCCN
barrier: 125 ± 2 kJ/mol
reaction energy: -47 ± 2 kJ/mol

reactant: Cl[C@@H]1[C@H]2C=N[C@@H]1O2
product: Cl[C@@H]1[C@H]2N=CO[C@@H]12
barrier: 124 ± 2 kJ/mol
reaction energy: -90 ± 2 kJ/mol

reactant: Cl[C@@H]1[C@H]2C=N[C@@H]1O2
product: [C-]#[N+][C@@H]1OC[C@H]1Cl
barrier: 262 ± 2 kJ/mol
reaction energy: -10 ± 2 kJ/mol

reactant: Cl[C@@H]1[C@H]2C=N[C@@H]1O2
product: O=C[C@H](Cl)[C@H]1C=N1
barrier: 268 ± 9 kJ/mol
reaction energy: -3 ± 2 kJ/mol

reactant: COS(=O)(=O)OCc1ccncc1
product: C=C1C=CN=CC1OS(=O)(=O)OC
barrier: 211 ± 4 kJ/mol
reaction energy: +131 ± 4 kJ/mol

reactant: CC1(S)C=C1.O[C@H]1C[C@H]1O
product: C[C@]1(S)C[C@H]1O[C@H]1C[C@H]1O
barrier: 188 ± 3 kJ/mol
reaction energy: -166 ± 3 kJ/mol

reactant: C=CC(=S)C(C)(S)CN
product: C[C@H]1S[C@](C)(CN)C1=S
barrier: 193 ± 9 kJ/mol
reaction energy: -36 ± 3 kJ/mol

reactant: C=CC(=S)C(C)(S)CN
product: CC(=S)CN.CC=C=S
barrier: 222 ± 3 kJ/mol
reaction energy: +109 ± 3 kJ/mol

reactant: C=CC(=S)C(C)(S)CN
product: C[C@H]1NC[C@](C)(S)C1=S
barrier: 231 ± 3 kJ/mol
reaction energy: -61 ± 3 kJ/mol

reactant: C=CC(=S)C(C)(S)CN
product: C=C[C@H]1SNC[C@]1(C)S
barrier: 270 ± 3 kJ/mol
reaction energy: -7 ± 3 kJ/mol

reactant: CCC1(NC)C=C(SF)S1
product: CC/C(=C\C(=S)SF)NC
barrier: 8 ± 3 kJ/mol
reaction energy: -93 ± 3 kJ/mol

reactant: CCC1(NC)C=C(SF)S1
product: C#CSF.CCC(=S)NC
barrier: 236 ± 3 kJ/mol
reaction energy: +99 ± 3 kJ/mol

reactant: CCC1(NC)C=C(SF)S1
product: CCC1(NC)C=C(F)SS1
barrier: 256 ± 3 kJ/mol
reaction energy: -109 ± 3 kJ/mol

reactant: C#CS[C@H]1S[C@@]1(C)CC=N
product: CC(C=S)(C=C=S)CC=N
barrier: 213 ± 3 kJ/mol
reaction energy: -45 ± 3 kJ/mol

reactant: C#CS[C@H]1S[C@@]1(C)CC=N
product: C[C@]12CC(=N)C[C]S[C@H]1S2
barrier: 239 ± 3 kJ/mol
reaction energy: +33 ± 3 kJ/mol

reactant: C#CS[C@H]1S[C@@]1(C)CC=N
product: C#CS/C(S)=C(/C)CC=N
barrier: 253 ± 9 kJ/mol
reaction energy: +14 ± 3 kJ/mol

reactant: C#CS[C@H]1S[C@@]1(C)CC=N
product: C#CSC(S)/C(C)=C\C=N
barrier: 257 ± 3 kJ/mol
reaction energy: +18 ± 3 kJ/mol

reactant: C#CS[C@H]1S[C@@]1(C)CC=N
product: C#CSC(S)C(=C)CC=N
barrier: 265 ± 3 kJ/mol
reaction energy: +30 ± 3 kJ/mol

reactant: C/C=N/N1CC1(C)CNC
product: CC/N=[N+]1\[CH-]C1(C)CNC
barrier: 293 ± 3 kJ/mol
reaction energy: +170 ± 3 kJ/mol

reactant: NP1CNC1=C=O
product: [NH2+]=PCNC#C[O-]
barrier: 158 ± 9 kJ/mol
reaction energy: +118 ± 9 kJ/mol

reactant: NP1CNC1=C=O
product: N=PCNC#CO
barrier: 218 ± 2 kJ/mol
reaction energy: +154 ± 2 kJ/mol

reactant: NP1CNC1=C=O
product: NP1CNC#CO1
barrier: 223 ± 2 kJ/mol
reaction energy: +159 ± 2 kJ/mol

reactant: CS/C=C(/C)S.NNCC(O)F
product: CSC[C@](C)(S)O[C@H](F)CNN
barrier: 214 ± 4 kJ/mol
reaction energy: -41 ± 4 kJ/mol

reactant: C#CCC(=O)O.[CH2-][S+](C)C
product: C#C/C=C(\[O-])O.C[S+](C)C
barrier: 35 ± 3 kJ/mol
reaction energy: -50 ± 3 kJ/mol

reactant: C/N=C(/N)C(C)(S)C=C=N
product: CNC(=N)C(C)(S)C=C=N
barrier: 184 ± 3 kJ/mol
reaction energy: -26 ± 3 kJ/mol